Computed reactant, transition state and product (electronic energies, gas phase; ±0.5 kcal/mol)

C=CCC1=CC1.C=C[O-] → C=CO.C=C[CH-]C1=CC1 (hydrogen transfer between molecules)

20
reactant, positions in Å
C -2.22 -0.16 -0.47
C -1.19 -0.22 0.32
C -2.09 0.96 0.54
C 0.09 -0.82 0.75
C 0.38 -2.10 0.03
C 0.49 -3.29 0.61
H -2.75 -0.52 -1.33
H -1.74 1.94 0.22
H -2.75 0.98 1.41
H 0.07 -0.98 1.83
H 0.89 -0.09 0.52
H 0.54 -2.00 -1.04
H 0.73 -4.18 0.03
H 0.35 -3.42 1.67
C 0.84 2.43 -1.33
C 1.95 2.10 -0.60
O 2.33 0.95 -0.19
H 0.13 1.68 -1.67
H 0.66 3.47 -1.59
H 2.59 2.96 -0.33

20
transition state, 7 kcal/mol above the reactant
C -2.19 0.02 -0.77
C -1.28 -0.21 0.15
C -2.23 0.93 0.42
C -0.08 -0.82 0.65
C 0.28 -2.11 0.05
C 0.90 -3.13 0.65
H -2.59 -0.18 -1.74
H -1.85 1.95 0.35
H -3.00 0.80 1.19
H -0.02 -0.81 1.74
H 0.96 0.03 0.33
H 0.05 -2.20 -1.01
H 1.19 -4.02 0.10
H 1.16 -3.09 1.70
C 0.78 2.32 -1.13
C 1.83 1.88 -0.40
O 2.00 0.71 0.18
H -0.09 1.71 -1.33
H 0.81 3.33 -1.52
H 2.66 2.57 -0.26

20
product, 1 kcal/mol relative to the reactant
C -2.18 0.16 -0.85
C -1.38 -0.22 0.13
C -2.28 0.95 0.41
C -0.37 -0.98 0.73
C 0.16 -2.15 0.10
C 1.02 -3.07 0.61
H -2.59 0.01 -1.83
H -1.84 1.95 0.48
H -3.11 0.81 1.11
H -0.16 -0.81 1.78
H 1.19 0.19 0.33
H -0.17 -2.31 -0.92
H 1.36 -3.91 0.01
H 1.40 -2.99 1.62
C 0.81 2.24 -1.10
C 1.88 1.84 -0.40
O 2.03 0.71 0.31
H -0.09 1.64 -1.17
H 0.86 3.18 -1.62
H 2.77 2.46 -0.36

Changing bonds at start, saddle and product (Å; atoms numbered as listed): C4–H11 1.11, 1.38, 1.99; H11–O17 1.91, 1.25, 0.99